Easiest reactions found, calculated (gas phase, no zero-point energy; reactants and products apart)

CC[C@H]1C=C[C@@]1(C)Cl

| product | barrier (kcal/mol) | reaction energy (kcal/mol) | kind |
|---|---|---|---|
| CC/C=C\C=C(/C)Cl | 37.1 ± 0.6 | -9.3 ± 0.6 | ring opening |
| C=C.CC1(Cl)C=CC1 | 61.7 ± 0.6 | 27.6 ± 0.6 | loss of ethylene |
| CC[C@H]1C[C@@H]2C[C@]12Cl | 87.2 ± 0.6 | 7.6 ± 0.6 |  |
| C=C[C@@H]1CC[C@@]1(C)Cl | 93.3 ± 2.1 | -4.3 ± 0.6 |  |

C#CCCNCCN

| product | barrier (kcal/mol) | reaction energy (kcal/mol) | kind |
|---|---|---|---|
| C=C=C.C=NCCN | 49.5 ± 0.6 | 18.5 ± 0.6 |  |
| C#CC=C.NCCN | 61.0 ± 0.6 | 16.8 ± 0.6 |  |
| NCCN1C=CCC1 | 80.4 ± 0.6 | -27.9 ± 0.6 |  |
| C#CC.C=NCCN | 102.3 ± 0.6 | 17.1 ± 0.6 |  |

C#CN(CO)C(=C)S

| product | barrier (kcal/mol) | reaction energy (kcal/mol) | kind |
|---|---|---|---|
| C=C1SC(=C)N1CO | 27.7 ± 0.6 | -25.1 ± 0.6 |  |
| C=C=NC(=C)S.C=O | 37.5 ± 0.6 | 2.9 ± 0.6 | loss of formaldehyde |
| C#C/N=C(\C)S.C=O | 40.1 ± 0.6 | 6.8 ± 0.6 | loss of formaldehyde |
| C#CNC(=C)S.C=O | 50.8 ± 0.6 | 16.6 ± 0.6 | loss of formaldehyde |

C/C(=C\N)CO.CC1C=C(S)C1

| product | barrier (kcal/mol) | reaction energy (kcal/mol) | kind |
|---|---|---|---|
| C[C@H](CO)[C@H](N)[C@@H]1C(=S)C[C@H]1C | 17.8 ± 0.8 | -28.8 ± 0.8 | addition |
| C[C@H]1C=C(S)[C@@H]1[C@@H](N)[C@H](C)CO | 39.2 ± 0.8 | -18.9 ± 0.8 | addition |
| CC1=C[C@](S)([C@@](C)(CN)CO)C1 | 42.4 ± 0.8 | -19.8 ± 0.8 | addition |